Calculated reactions, lowest barriers found (gas phase, electronic energies; relative to separate molecules; products apart, ions in contact; closed-shell steps only)

{"reactant": "COOC(=O)O", "reactions_kcal_mol": [{"product": "C=O.O=C(O)O", "barrier": 33.7, "reaction_energy": -51.8, "error": 0.2, "type": "loss of formaldehyde"}, {"product": "COO.O=C=O", "barrier": 41.7, "reaction_energy": -4.0, "error": 0.2, "type": "loss of carbon dioxide"}]}


{"reactant": "CC1(C)C(F)=C(O)C1(Br)CN", "reactions_kcal_mol": [{"product": "CC(C)=C(F)/C(O)=C(/Br)CN", "barrier": 35.5, "reaction_energy": -3.5, "error": 0.8, "type": "ring opening"}, {"product": "CC(C)=C(F)/C(O)=C(\\Br)CN", "barrier": 43.8, "reaction_energy": -2.3, "error": 0.8, "type": "ring opening"}, {"product": "Br.CC1(C)C(F)=C(O)/C1=C/N", "barrier": 46.5, "reaction_energy": 21.5, "error": 0.8, "type": "loss of hydrogen bromide"}, {"product": "CC(C)(C(F)=C=O)C(Br)CN", "barrier": 68.7, "reaction_energy": 7.8, "error": 0.8}, {"product": "C=N.CC1(C)C(F)=C(O)C1Br", "barrier": 109.0, "reaction_energy": 27.7, "error": 0.8}]}


{"reactant": "CC#CNCS.F/C(Cl)=C1\\CP1", "reactions_kcal_mol": [{"product": "C/C=C(\\NCS)C(F)(Cl)C1=PC1", "barrier": 22.8, "reaction_energy": -39.9, "error": 0.9, "type": "addition"}]}


{"reactant": "CNC/C=C/C(=O)SC", "reactions_kcal_mol": [{"product": "C=CCC(=O)SC.C=N", "barrier": 57.2, "reaction_energy": 17.9, "error": 0.7}, {"product": "CSC(=O)CC1CN1C", "barrier": 61.9, "reaction_energy": 8.9, "error": 0.6}]}


{"reactant": "C/C=C1\\CC1Cl.O=C1CC(S)C1", "reactions_kcal_mol": [{"product": "C=C[C@@]1([C@]2(O)C[C@H](S)C2)C[C@H]1Cl", "barrier": 30.6, "reaction_energy": -21.9, "error": 0.8, "type": "addition"}, {"product": "C=C[C@@]1([C@]2(O)C[C@@H](S)C2)C[C@@H]1Cl", "barrier": 35.3, "reaction_energy": -21.2, "error": 0.8, "type": "addition"}, {"product": "C[C@@H](OC1=C[C@H](S)C1)[C@H]1C[C@H]1Cl", "barrier": 36.2, "reaction_energy": -14.1, "error": 0.9, "type": "addition"}, {"product": "C=C[C@@]1(O[C@H]2C[C@H](S)C2)C[C@H]1Cl", "barrier": 43.9, "reaction_energy": -11.0, "error": 0.8, "type": "addition"}]}


{"reactant": "COC(=C=S)C(=S)OCC=O", "reactions_kcal_mol": [{"product": "COC1=C(OCC=O)SC1=S", "barrier": 7.1, "reaction_energy": 3.5, "error": 0.8, "type": "ring closure (ring of 4)"}, {"product": "C=O.O=CCOC(=S)C#CS", "barrier": 55.6, "reaction_energy": 22.4, "error": 0.8, "type": "loss of formaldehyde"}, {"product": "COC1=C2OCC(OS2)C1=S", "barrier": 60.0, "reaction_energy": 37.3, "error": 0.8}, {"product": "C=O.O=CCOC(S)=C=C=S", "barrier": 64.1, "reaction_energy": 22.1, "error": 0.8, "type": "loss of formaldehyde"}]}


{"reactant": "CON=C=CCC(C)OC", "reactions_kcal_mol": [{"product": "C=O.COC(C)CCC#N", "barrier": 19.2, "reaction_energy": -50.6, "error": 0.8, "type": "loss of formaldehyde"}]}


{"reactant": "NCOC(F)(F)F.[CH2-][S+](C)C", "reactions_kcal_mol": [{"product": "C=N.C[S+](C)C.[O-]C(F)(F)F", "barrier": 12.5, "reaction_energy": -18.6, "error": 0.8}]}


{"reactant": "C=CC(C)(O)NN", "reactions_kcal_mol": [{"product": "C=CC(C)=O.NN", "barrier": 39.6, "reaction_energy": 10.6, "error": 0.5}, {"product": "C=C/C(C)=N/N.O", "barrier": 46.9, "reaction_energy": 1.0, "error": 0.5, "type": "loss of water"}, {"product": "C=[C-]C(C)(O)[NH2+]N", "barrier": 71.6, "reaction_energy": 64.0, "error": 0.5, "type": "[1,3] hydrogen shift"}, {"product": "C[C@@H]1NN[C@]1(C)O", "barrier": 73.3, "reaction_energy": 4.8, "error": 0.5}, {"product": "C=CC(=C)NN.O", "barrier": 73.3, "reaction_energy": 11.6, "error": 0.5, "type": "loss of water"}]}


{"reactant": "C/C=C/C(=O)F.C=C1CC1C=O", "reactions_kcal_mol": [{"product": "C=C[C@@H](C[C@H]1C[C@H]1C=O)C(=O)F", "barrier": 32.5, "reaction_energy": -29.8, "error": 0.8, "type": "addition"}, {"product": "C=C[C@@H](C(=O)F)[C@@]1(C)C[C@@H]1C=O", "barrier": 32.8, "reaction_energy": -29.4, "error": 0.9, "type": "addition"}, {"product": "C[C@@H](CC(=O)F)CC1=C[C@H]1C=O", "barrier": 42.5, "reaction_energy": -11.1, "error": 0.9, "type": "addition"}]}


{"reactant": "C=C[C@@H]1CC[C@@H]1C(=N)NC", "reactions_kcal_mol": [{"product": "CN/C1=C\\CC/C=C/CN1", "barrier": 43.4, "reaction_energy": 25.2, "error": 0.7, "type": "[3,3] sigmatropic shift"}, {"product": "C/N=C1\\N[C@@H](C)[C@@H]2CC[C@H]12", "barrier": 53.9, "reaction_energy": -12.8, "error": 0.7}, {"product": "C/N=C1\\NCC[C@@H]2CC[C@H]12", "barrier": 59.8, "reaction_energy": -11.9, "error": 0.7}, {"product": "C=C[C@@H]1CC[C@@H]1C#N.CN", "barrier": 66.9, "reaction_energy": 14.0, "error": 0.7, "type": "loss of methylamine"}, {"product": "C=CC1CCC1.CN=C=N", "barrier": 98.7, "reaction_energy": 25.7, "error": 0.7}]}


{"reactant": "CPOC(Br)(CO)CNN", "reactions_kcal_mol": [{"product": "Br.CPO/C(=C/O)CNN", "barrier": 30.2, "reaction_energy": 19.4, "error": 0.8, "type": "loss of hydrogen bromide"}, {"product": "CPO/C(=C\\N[NH3+])CO.[Br-]", "barrier": 56.8, "reaction_energy": 10.1, "error": 0.7, "type": "loss of bromide"}, {"product": "C/P=[O+]/[C-](CBr)CNN.O", "barrier": 75.5, "reaction_energy": 38.9, "error": 2.1, "type": "loss of water"}, {"product": "CPO.NNC/C(Br)=C/O", "barrier": 76.2, "reaction_energy": 12.2, "error": 0.7}]}